Computed reactions, easiest found (gas phase, no zero-point energy; products apart; closed-shell steps only)

reactant: C=N[C@@]1(C)OCC[C@@H]1[SiH3]
product: C/N=C(/C)C([SiH3])CC=O
barrier: 2.09 ± 0.03 eV
reaction energy: 0.11 ± 0.03 eV

reactant: C=N[C@@]1(C)OCC[C@@H]1[SiH3]
product: C#[N+][C-](C)C([SiH3])CCO
barrier: 2.65 ± 0.03 eV
reaction energy: 1.72 ± 0.03 eV


reactant: C=NC(O)(CC)NN
product: CC/C(O)=N/C.N=N
barrier: 1.54 ± 0.02 eV
reaction energy: 0.63 ± 0.02 eV

reactant: C=NC(O)(CC)NN
product: C=NC(=O)CC.NN
barrier: 1.59 ± 0.02 eV
reaction energy: 0.51 ± 0.02 eV

reactant: C=NC(O)(CC)NN
product: C=N/C(CC)=N\N.O
barrier: 2.08 ± 0.03 eV
reaction energy: 0.31 ± 0.02 eV

reactant: C=NC(O)(CC)NN
product: C=N.CC/C(O)=N/N
barrier: 2.24 ± 0.02 eV
reaction energy: 0.33 ± 0.02 eV

reactant: C=NC(O)(CC)NN
product: C/N=C(\O)NN.C=C
barrier: 2.50 ± 0.02 eV
reaction energy: 0.70 ± 0.02 eV

reactant: C=NC(O)(CC)NN
product: C=N.CCC(=O)NN
barrier: 2.62 ± 0.02 eV
reaction energy: 0.02 ± 0.02 eV

reactant: C=NC(O)(CC)NN
product: C=N.CC/C(O)=N\N
barrier: 2.77 ± 0.02 eV
reaction energy: 0.52 ± 0.02 eV


reactant: C[C@@H]1OC(=N)[C@@H](O)[C@@H]1Cl
product: CC1C=C(O)C(=N)O1.Cl
barrier: 2.57 ± 0.03 eV
reaction energy: 0.27 ± 0.03 eV

reactant: C[C@@H]1OC(=N)[C@@H](O)[C@@H]1Cl
product: C=C[C@@H](Cl)[C@H](O)C(N)=O
barrier: 2.74 ± 0.03 eV
reaction energy: -0.20 ± 0.03 eV

reactant: C[C@@H]1OC(=N)[C@@H](O)[C@@H]1Cl
product: C=C[C@@H](Cl)[C@H](O)C(=N)O
barrier: 2.86 ± 0.03 eV
reaction energy: 0.41 ± 0.03 eV

reactant: C[C@@H]1OC(=N)[C@@H](O)[C@@H]1Cl
product: C[C@H](O)[C@@H](Cl)[C@H](O)C#N
barrier: 3.09 ± 0.03 eV
reaction energy: 0.38 ± 0.03 eV

reactant: C[C@@H]1OC(=N)[C@@H](O)[C@@H]1Cl
product: CC1OC(=N)C=C1Cl.O
barrier: 3.16 ± 0.03 eV
reaction energy: 0.36 ± 0.03 eV

reactant: C[C@@H]1OC(=N)[C@@H](O)[C@@H]1Cl
product: C[C@@H]1OC(N)=C(O)[C@@H]1Cl
barrier: 3.40 ± 0.03 eV
reaction energy: 0.32 ± 0.03 eV


reactant: C=C(C(C)C)C(C)(O)Br
product: Br.C=C(C(C)=O)C(C)C
barrier: 1.02 ± 0.03 eV
reaction energy: 0.27 ± 0.03 eV

reactant: C=C(C(C)C)C(C)(O)Br
product: Br.C=C(O)C(=C)C(C)C
barrier: 1.56 ± 0.03 eV
reaction energy: 0.80 ± 0.03 eV

reactant: C=C(C(C)C)C(C)(O)Br
product: C=C(Br)C(=C)C(C)C.O
barrier: 3.23 ± 0.03 eV
reaction energy: 0.71 ± 0.03 eV

reactant: C=C(C(C)C)C(C)(O)Br
product: CC1(C)C[C@@H]1[C@](C)(O)Br
barrier: 3.44 ± 0.09 eV
reaction energy: 0.17 ± 0.03 eV


reactant: CCC(=C=O)C(=S)C(O)F
product: CC/C(C=O)=C1\SC1(O)F
barrier: 1.66 ± 0.03 eV
reaction energy: 0.67 ± 0.03 eV

reactant: CCC(=C=O)C(=S)C(O)F
product: CCC(=C=O)[C@@]1(S)O[C@@H]1F
barrier: 1.81 ± 0.03 eV
reaction energy: 1.22 ± 0.03 eV

reactant: CCC(=C=O)C(=S)C(O)F
product: CC[C@@H]1C(=O)O[C@@H](F)C1=S
barrier: 2.31 ± 0.03 eV
reaction energy: -0.74 ± 0.03 eV

reactant: CCC(=C=O)C(=S)C(O)F
product: CCC1=C(S)C(F)OC1=O
barrier: 3.17 ± 0.03 eV
reaction energy: -1.03 ± 0.03 eV


reactant: CC(C)(F)CC=O
product: C=C(C)C.O=CF
barrier: 2.38 ± 0.02 eV
reaction energy: 0.62 ± 0.02 eV

reactant: CC(C)(F)CC=O
product: C=C(C)CC=O.F
barrier: 2.55 ± 0.02 eV
reaction energy: 0.77 ± 0.02 eV

reactant: CC(C)(F)CC=O
product: C=C(C)F.C=CO
barrier: 2.78 ± 0.02 eV
reaction energy: 1.50 ± 0.02 eV

reactant: CC(C)(F)CC=O
product: CC(C)(F)/C=C/O
barrier: 2.98 ± 0.02 eV
reaction energy: 0.39 ± 0.02 eV

reactant: CC(C)(F)CC=O
product: C[C@]1(F)C[C@H](O)C1
barrier: 3.96 ± 0.02 eV
reaction energy: 0.61 ± 0.02 eV


reactant: C=NCC(=C)/C(C)=N/CC
product: C=C1C=NCC1(C)NCC
barrier: 1.95 ± 0.03 eV
reaction energy: -0.68 ± 0.03 eV

reactant: C=NCC(=C)/C(C)=N/CC
product: C#N.C=C(C)/C(C)=N/CC
barrier: 2.00 ± 0.03 eV
reaction energy: -0.01 ± 0.03 eV

reactant: C=NCC(=C)/C(C)=N/CC
product: C=N/C=C(C)\C(C)=N\CC
barrier: 3.44 ± 0.03 eV
reaction energy: -0.16 ± 0.03 eV


reactant: COC(=O)OC1=CCC1C
product: C=C/C(=C/C)OC(=O)OC
barrier: 1.52 ± 0.02 eV
reaction energy: -0.37 ± 0.02 eV

reactant: COC(=O)OC1=CCC1C
product: C=C/C(=C\C)OC(=O)OC
barrier: 1.75 ± 0.02 eV
reaction energy: -0.30 ± 0.02 eV

reactant: COC(=O)OC1=CCC1C
product: CO[C@@]1(O)C[C@H]2CC=C2O1
barrier: 4.26 ± 0.02 eV
reaction energy: 1.06 ± 0.02 eV